Loss of isocyanic acid, calculated reaction energy and barrier (electronic energies, gas phase; products apart; closed-shell steps only; ±3 kJ/mol)

(reaction energy, barrier; kJ/mol)
N#Cc1cccc(CC(N)=O)c1 → Cc1cccc(C#N)c1.N=C=O: +62, 353
C#CN(SC(=C)Cl)C(N)=O → C=C=NSC(=C)Cl.N=C=O: +13, 212
C[C@@H]1C[C@](Cl)(OC#N)O1 → CC1C=C(Cl)O1.N=C=O: +14, 131
Cc1cccc(CC(N)=O)c1 → C=C1C=C(C)C=CC1.N=C=O: +199, 300
NC(=O)Cc1cccc(ON=O)c1 → Cc1cccc(ON=O)c1.N=C=O: +66, 360
NC(=O)Cc1cccc(F)c1 → Cc1cccc(F)c1.N=C=O: +65, 360